Computed reactions, easiest found (gas phase, no zero-point energy; reactants and products apart; machine-learned potential)

product, reaction energy, barrier (kcal/mol)

C#CC(C)OC=C
CC=C=CCC=O	-19.8 ± 0.3	29.2 ± 0.3  ([3,3] sigmatropic shift)
C#CC=C.CC=O	3.7 ± 0.3	45.7 ± 0.3  (loss of acetaldehyde)
C=C=CC.C=C=O	1.8 ± 0.3	49.6 ± 0.3  (loss of ketene)
C#C[C-](C)/[O+]=C\C	39.1 ± 0.3	54.0 ± 0.3  ([1,4] hydrogen shift)
CC=C=CC1CO1	1.2 ± 0.3	63.1 ± 0.3
CCN=C=CF.O=c1ooo[nH]cc1Cl
CC/N=C(/CF)[N+](=O)/C=C(/Cl)C(=O)O[O-]	-34.1 ± 1.1	23.0 ± 1.1
CCN/C(=C\F)n1cc(Cl)c(=O)ooo1	-31.2 ± 1.1	32.1 ± 1.1  (addition)
C/C=N/C(=C/F)C1(O)OOONC=C1Cl	-21.3 ± 1.1	46.9 ± 1.1  (addition)